Computed barriers for different R in [R]CC(OC)OC (gas phase, no zero-point energy; products apart; closed-shell steps only; lowest routes found; machine-learned potential)

R = vinyl: C=CCC(OC)OC → C=CCC=O.COC

| R | barrier (kcal/mol) | reaction energy (kcal/mol) |
|---|---|---|
| methoxycarbonyl | 78.2 ± 0.4 | 14.0 ± 0.4 |
| 2-hydroxyethyl | 75.9 ± 0.4 | 10.1 ± 0.4 |
| hydroxymethyl | 78.0 ± 0.3 | 11.2 ± 0.3 |
| isopropyl | 76.2 ± 0.4 | 10.8 ± 0.4 |
| cyanomethyl | 75.9 ± 0.6 | 12.8 ± 0.6 |
| aminomethyl | 77.2 ± 0.6 | 10.4 ± 0.6 |
| dihydroxyboryl | 79.8 ± 0.6 | 10.4 ± 0.6 |
| chloromethyl | 76.6 ± 0.6 | 12.7 ± 0.6 |
| vinyl | 76.5 ± 0.3 | 12.2 ± 0.3 |
| silyl | 77.1 ± 0.5 | 11.6 ± 0.5 |
| methylthio | 74.8 ± 0.6 | 10.8 ± 0.6 |
| methyl | 76.3 ± 0.3 | 10.8 ± 0.3 |
| cyclopropyl | 77.5 ± 0.4 | 12.0 ± 0.4 |
| bromo | 77.1 ± 0.5 | 13.7 ± 0.5 |